Isomers, calculated energies in eV (gas phase, no zero-point energy; best shapes found; ±0.03 eV)

| isomer | energy |
|---|---|
| CC1C=C(N)C(=O)N1C | 0.00 |
| CC#CC(N)C(=O)NC | 1.61 |
| CC#C/C(N)=C(/O)NC | 2.22 |
| CC#CC(N)/C(O)=N\C | 2.35 |
| CC#C[C@H]1N[C@@]1(O)NC | 3.16 |